Calculated relative energies of isomers, kJ/mol (gas phase, no zero-point energy; best shapes found; from a machine-learned potential)

isomer,energy
C[C@H]1C[C@H](C)[C@](C)(S)[C@]1(C)Cl,0
CC(=S)[C@@H](C)C[C@H](C)[C@@H](C)Cl,40 ± 3
C=C(Cl)[C@@H](C)C[C@H](C)[C@H](C)S,65 ± 3

isomer,energy
CC[C@H](C#N)[C@@H](C)NS,0
CCC1=C(N)N(S)C1C,101 ± 3
CCC(=C=N)C(C)NS,111 ± 3

isomer,energy
CCC(=N)CC,0
C/C=C(\N)CC,14 ± 2
C/C=C(\[NH3+])[CH-]C,296 ± 2

isomer,energy
COC(=O)C(C=N)ON=O,0
COC(=O)[C@H]1N[C@@H]1[N+](=O)[O-],34 ± 3
COC(=O)[C@H]1N[C@@H]1ON=O,35 ± 3
COC(=O)/C=[NH+]\C=[N+]([O-])[O-],112 ± 3
COC(=O)C1N/C1=[N+](\[O-])O,167 ± 3

isomer,energy
C/C(O)=C\C(=O)S,0
OC1COC(=S)C1,26 ± 2
OC1C=C(S)OC1,74 ± 2
O=C(S)[C@H]1C[C@H]1O,76 ± 2
C=C(S)OCC=O,127 ± 2
OCC(O)C=C=S,131 ± 2

isomer,energy
CCSB(C)Cl,0
CC[S+]1C[BH-]1Cl,123 ± 2
CCSBCCl,162 ± 2

isomer,energy
C=NC1=C(Br)C[SiH](C)N1,0
C=N/C(=N/[SiH2]C)C(=C)Br,106 ± 3
C=NC(/N=[SiH]/C)=C(/C)Br,163 ± 3
C#[N+]/C([N-][SiH2]C)=C(\C)Br,330 ± 9

isomer,energy
C/N=C/N=C/C1CC1,0
CN1C=NC1C1CC1,58 ± 2
CN/C=N\[C@H]1[C@H]2C[C@H]21,90 ± 2

isomer,energy
C=C=CC(=O)COCCl,0
C#C/C=C(\O)COCCl,29 ± 3
C=C=C/C(O)=C\OCCl,57 ± 3
C=C=C=C(O)COCCl,82 ± 3

isomer,energy
N=C1NC(Cl)(CN)C(=S)O1,0
NCC(N)(Cl)C(=S)N=C=O,4 ± 3
N#COC(=S)C(N)(Cl)CN,116 ± 3
N#CO[C@]1(S)NC[C@@]1(N)Cl,167 ± 3